Calculated relative energies of isomers, kcal/mol (electronic energies, gas phase; best shapes found; from a machine-learned potential, ±0.5 kcal/mol)

O=S([O-])C[SiH3]  0
[O-]/S(O)=C\[SiH3]  25
[O-]/S(O)=C/[SiH3]  25

CCOC1=NCCC1=O  0
CCOC1=NC(C)C1=O  21
CCOC1=NC(C)=C1O  61

CC(=S)c1ccc(C)cc1  0
C=C(S)c1ccc(C)cc1  6
CC(=S)C1=C[C@H]2C[C@H]2C=C1  37

CCN(CO)C/C=C\F  0
COCN(C)C/C=C\F  13
CCN(C/C=C\F)OC  35
CC[NH+](C/[C-]=C\F)OC  99

C=C(N)CCCF  0
C[C@]1(N)C[C@@H]1CF  9
CC1([NH3+])C[C-]1CF  75

C=CSS  0
S=CCS  3
SC1CS1  4
S/C=C/S  4